Loss of acetaldehyde: 12 computed examples (gas phase, electronic energies; products apart; closed-shell steps only; machine-learned potential)

reaction energy, barrier in eV
C=CO/C=C/SC>>C#CSC.CC=O  +0.84 ± 0.02  2.60 ± 0.02
CC(=O)C[SiH](O)CCl>>C=[Si](O)CCl.CC=O  +2.50 ± 0.02  3.10 ± 0.02
CO[C@@H](O[C@H](C)N)[C@@H](C)O>>CC=O.CO[C@@H](N)[C@@H](C)O  +0.39 ± 0.03  3.21 ± 0.03
C[C@@H](O)C(=S)[C@@H](O)N(C)N>>CC=O.CN(N)C(O)C=S  +0.99 ± 0.03  4.17 ± 0.03
CC(=O)O/N=C\C=O>>CC=O.O=C=CN=O  +1.80 ± 0.03  2.76 ± 0.03
C=C(C(C)=O)N(O)C(C)O>>C=C(NO)C(C)=O.CC=O  +0.58 ± 0.03  1.93 ± 0.03
C=CC(Cl)(ON)OCC>>C/C=C(\Cl)ON.CC=O  +0.47 ± 0.03  2.29 ± 0.03
C=CC(Cl)(ON)OCC>>C/C=C(/Cl)ON.CC=O  +0.48 ± 0.03  2.28 ± 0.03
CC(=O)O/N=C\Cc1ccccc1>>CC=O.O=N/C=C\c1ccccc1  +1.99 ± 0.10  3.28 ± 0.04
CC(F)OC(F)(F)F>>CC=O.FC(F)(F)F  +0.53 ± 0.02  4.40 ± 0.03
CC(=O)CC(F)c1ccncc1>>C=C(F)c1ccncc1.CC=O  +1.20 ± 0.04  3.69 ± 0.04
CC(=O)CCCF>>C=CCF.CC=O  +1.42 ± 0.02  3.60 ± 0.02